Computed reactions and their energies (gas phase, no zero-point energy; reactants and products apart; closed-shell steps only; from a machine-learned potential)

Start: C=C(C)/C(C)=C(\C)CS
- C=C(CS)C(C)=C(C)C: ΔE = 0.6 ± 0.6 kcal/mol
- CC1=C(C)C(C)(CS)C1: ΔE = 1.7 ± 0.6 kcal/mol
- C=C(C)[C@H](C)[C@@]1(C)CS1: ΔE = -3.6 ± 0.6 kcal/mol
- C=C(C)C(=C)C(=C)C.S: ΔE = 18.3 ± 0.6 kcal/mol
- CC1=C(C)C(CS)CC1: ΔE = -18.2 ± 0.6 kcal/mol
- C=C(C)/C(C)=C\C.C=S: ΔE = 27.5 ± 0.6 kcal/mol

Start: CC1([SiH3])CNC(=S)C1
- CC1([SiH3])CN=C(S)C1: ΔE = 10.1 ± 0.6 kcal/mol
- CC1([SiH3])C=C(S)NC1: ΔE = 19.2 ± 0.6 kcal/mol
- C=C([SiH3])CNC(=C)S: ΔE = 36.4 ± 0.6 kcal/mol
- C=C(S)NCC(C)=[SiH2]: ΔE = 52.9 ± 0.6 kcal/mol
- CC1([SiH3])C=C([S-])[NH2+]C1: ΔE = 32.8 ± 0.6 kcal/mol
- C=NC(=S)CC(C)[SiH3]: ΔE = 28.2 ± 0.6 kcal/mol

Start: C[C@H]1NNO[C@@]12NC2=O
- CC(N=N)C(=O)C(=N)O: ΔE = -44.4 ± 0.6 kcal/mol
- CC1NNOC1=N.[C-]#[O+]: ΔE = -25.4 ± 0.6 kcal/mol
- CC(NNO)C1=NC1=O: ΔE = 13.6 ± 0.6 kcal/mol

Start: CCCC1(N)CCC1
- CCCC1=CCC1.N: ΔE = 18.2 ± 0.6 kcal/mol
- CCC=C1CCC1.N: ΔE = 16.9 ± 0.6 kcal/mol
- CCC.N=C1CCC1: ΔE = 16.9 ± 0.6 kcal/mol
- CCC[C@H]1CC[C@H]1N: ΔE = 1.4 ± 0.6 kcal/mol

Start: CCC/C(=C\C(C)OC)CC
- C/C=C/C(CC)CCC.C=O: ΔE = 14.3 ± 0.5 kcal/mol
- C/C=C/C(=C\CC)CC.CO: ΔE = 14.3 ± 0.4 kcal/mol

Start: C/C(=C\F)CS.N[C@@H]1[C@@H]2C(=O)[C@H]12
- C/C(=C\F)CS[C@@]1(O)[C@H]2[C@@H](N)[C@H]21: ΔE = -10.8 ± 0.8 kcal/mol
- C/C(=C\S)[C@H](F)[C@@]1(O)[C@H]2[C@@H](N)[C@H]21: ΔE = -14.9 ± 0.8 kcal/mol
- C/C(=C/S)[C@H](F)[C@]1(O)[C@H]2[C@@H](N)[C@H]21: ΔE = -20.1 ± 0.8 kcal/mol
- C=C(CS)[C@H](F)[C@]1(O)[C@H]2[C@@H](N)[C@H]21: ΔE = -12.0 ± 0.8 kcal/mol
- C=C(CS)[C@H](F)O[C@H]1[C@@H]2[C@H](N)[C@H]12: ΔE = -6.8 ± 0.8 kcal/mol
- C[C@](CF)(CS)OC1=C2[C@H]1[C@@H]2N: ΔE = 26.5 ± 0.8 kcal/mol

Start: C=C(N)N/C(O)=N/C
- C/N=C([O-])/[NH+]=C(\C)N: ΔE = 0.2 ± 0.6 kcal/mol
- C=C=N.CNC(=N)O: ΔE = 24.2 ± 0.6 kcal/mol
- C=C(N)/N=C(\O)NC: ΔE = -6.0 ± 0.6 kcal/mol
- C=C(N)N=C=NC.O: ΔE = 22.3 ± 0.6 kcal/mol

Start: C[C@]1(N=S)CC[C@H]1O
- C/C(CCC=O)=N/S: ΔE = -30.4 ± 2.1 kcal/mol
- C/C(C/C=C/O)=N/S: ΔE = -21.4 ± 2.1 kcal/mol
- C/C(CCC=[OH+])=N\[S-]: ΔE = 17.2 ± 2.1 kcal/mol
- C[C@]12CC[C@H]1OSN2: ΔE = -16.9 ± 2.1 kcal/mol